Computed reactions, easiest found (electronic energies, gas phase; relative to separate molecules; machine-learned potential, ±0.6 kcal/mol)

# C=C/C=C/CCO.C=CC=C
  C=C[C@@H]1CCC=C[C@@H]1CCO   reaction energy -36 kcal/mol; barrier 23 kcal/mol  ([4+2] cycloaddition)
  C=C[C@@H]1CC=C[C@H](CCO)C1   reaction energy -37 kcal/mol; barrier 24 kcal/mol  ([4+2] cycloaddition)
  C=C/C=C/CCOC/C=C\C   reaction energy -10 kcal/mol; barrier 56 kcal/mol  (addition)

# C=C/C=C/C1CCC1.[SiH4]
  [SiH3]C/C=C\CC1CCC1   reaction energy -26 kcal/mol; barrier 32 kcal/mol  (addition)
  C/C=C\C([SiH3])C1CCC1   reaction energy -26 kcal/mol; barrier 35 kcal/mol  (addition)
  C/C=C/C([SiH3])C1CCC1   reaction energy -27 kcal/mol; barrier 52 kcal/mol  (addition)
  C=CC([SiH3])CC1CCC1   reaction energy -24 kcal/mol; barrier 56 kcal/mol  (addition)